Calculated barriers (gas phase, electronic energies; closed-shell steps only)

**C[C@@H]1CCC(N)(N)C[C@H]1P**

| product | barrier (kJ/mol) |
|---|---|
| C[C@@H]1CCC(=N)C[C@H]1P.N | 265 ± 3 |
| CC[C@@H](C)[C@H](P)CC(=N)N | 396 ± 3 |
| CC(C=P)CCC(C)(N)N | 453 ± 3 |

**O=C1NCNC(Cl)(Cl)C1(O)S**

| product | barrier (kJ/mol) |
|---|---|
| O=C1NCNC(Cl)(Cl)C1([OH2+])[S-] | 152 ± 3 |
| OC1=NCNC(Cl)(Cl)C1(O)S | 203 ± 3 |
| O.O=C1NCNC(Cl)(Cl)C1=S | 205 ± 3 |
| O=C1NCNC(Cl)(Cl)C1=O.S | 221 ± 3 |
| C=NC(Cl)(Cl)C(O)(S)C(N)=O | 299 ± 3 |
| O/C(S)=C(\O)NCN=C(Cl)Cl | 311 ± 4 |

**[BH3-][S+]=C=NCCCO**

| product | barrier (kJ/mol) |
|---|---|
| BS/C=N/CCCO | 56 ± 2 |
| C=CCO.[BH3-][SH+]C#N | 198 ± 2 |
| C=CO.[BH3-]/[S+]=C\N=C | 242 ± 2 |
| O.[BH3-][S+]=C=NCC=C | 296 ± 2 |

**O=C=C(F)P1CC1**

| product | barrier (kJ/mol) |
|---|---|
| O=C1CCP=C1F | 148 ± 3 |
| C=C.O=C(F)C#P | 179 ± 2 |
| C=C/P=C(/F)C=O | 200 ± 2 |
| O=C=C=PCCF | 268 ± 2 |
| C1=PC1.OC#CF | 325 ± 2 |

**CC1=CNC=C(C)C1F**

| product | barrier (kJ/mol) |
|---|---|
| CC1=CC(C)(F)C=[NH+][CH-]1 | 120 ± 3 |
| C[C@@]12C=NC[C@]1(C)[C@@H]2F | 284 ± 3 |
| C=C1[C@@H](F)[C@H](C)[C@@H]2N[C@H]12 | 413 ± 3 |

**B/C=C(CO)\C(CC)=C(/C)N**

| product | barrier (kJ/mol) |
|---|---|
| BC=C=C(CC)C(=C)N.CO | 351 ± 3 |

**NCCN(O)/C(O)=C/CBr**

| product | barrier (kJ/mol) |
|---|---|
| NCCN1C(CBr)C1(O)O | 212 ± 9 |
| ON1CCNC1(O)CCBr | 214 ± 3 |
| NC/C=N/C(O)=C/CBr.O | 230 ± 3 |

**CC(C)=CC(O)N(C)O**

| product | barrier (kJ/mol) |
|---|---|
| C/N=C(/O)C=C(C)C.O | 282 ± 3 |